Isomers by computed energy, kcal/mol (gas phase, no zero-point energy; best shapes found; machine-learned potential, ±0.6 kcal/mol)

isomer,energy
C/C=C(\N=O)C(=O)Cl,0.0
CC1OC(Cl)=C1N=O,24.6
C=COC(Cl)=C=NO,35.3

---

isomer,energy
CC1(F)CCC(CS)=N1,0.0
CC1(F)CC=C(CS)N1,5.0
CCC(C)(F)/N=C1/CS1,24.1

---

isomer,energy
CC(=S)[C@@]1(F)CC[C@H]1C,0.0
C/C=C/C/C(F)=C(/C)S,2.1
C=CCC/C(F)=C(\C)S,4.1
C=C(S)[C@@]1(F)CC[C@H]1C,5.3

---

isomer,energy
C/N=C(\C)C(O)CN,0.0
C/C(=C/CN)N(C)O,41.1
CN1OC1(C)CCN,43.7
C[C@@H]([C@H]1CN1)N(C)O,54.1

---

isomer,energy
FCC1=C(F)SCC1,0.0
CC/C(=C/F)C(F)=S,7.7
FCC1(C(F)=S)CC1,12.1
C=C/C(CF)=C(/F)S,15.9
FCCC(=C=S)CF,17.4

---

isomer,energy
C#C/C(=C\C(N)=N\CC)CC,0.0
CC/N=C1/CC(CC)=C=CN1,13.3
C=C=C(CC)C1C(=N)N1CC,29.0